Lowest calculated barriers found (gas phase, no zero-point energy; relative to the pair in contact; products in contact; ±1.5 kJ/mol)

reaction, reaction energy, barrier (kJ/mol)
C=[OH+].FCCl>>FC[OH+]CCl,+10,102
C=[OH+].FCCl>>C=[O+]CCl.F,+19,128
C=[OH+].FCCl>>CO.F[CH+]Cl,+122,147
C=[OH+].FCCl>>CCl.[OH+]=CF,-16,165
C=[OH+].FCCl>>C=[O+]CF.Cl,+16,188
C=[OH+].FCCl>>[OH2+]CC(F)Cl,-39,263
CC#[O+].COCCl>>C=[O+]C.CC(=O)Cl,-20,2
N#CCCCl.O=[N+]=O>>N#[O+].[O-][N+]#CCCCl,+47,178
N#CCCCl.O=[N+]=O>>O=[N+](O)N=C=CCCl,+116,227
N#CCCCl.O=[N+]=O>>N#CC(CCl)[N+](=O)O,-11,346